Lowest calculated barriers found (gas phase, electronic energies; reactants and products apart; machine-learned potential, ±1.4 kJ/mol)

# COCOC(C)=O.O

| product | barrier (kJ/mol) | reaction energy (kJ/mol) |
|---|---|---|
| COCOC(C)(O)O | 184 | 8 |
| CC(=O)O.COCO | 194 | 0 |
| CC(=O)OCO.CO | 335 | 5 |